Easiest reactions found, calculated (electronic energies, gas phase; products apart; closed-shell steps only; machine-learned potential, ±2 kJ/mol)

product, barrier, reaction energy (kJ/mol)

From CC#CC(C)N1CC1
C1=NC1.CC=C=CC	236	122
CC1=[C-]C(C)[N+]12CC2	243	227  (ring closure (ring of 4))
C=C=[C-]C(C)[NH+]1CC1	264	241  ([1,5] hydrogen shift)
C1CN1.C=CC#CC	313	85
C#CC.C=CN1CC1	352	110